Calculated reaction path (electronic energies, gas phase; machine-learned potential, ±2 kJ/mol)

N[C@@H]1OC[C@@H]1SS → C=O.N/C=C\SS (retro-[2+2] cycloaddition)

Start (Å)
N 1.035 0.964 1.232
C -0.207 0.849 0.578
O -1.259 0.133 1.295
C -1.552 -0.676 0.144
C -0.322 -0.143 -0.600
S 0.954 -1.409 -0.700
S 2.495 -0.405 -1.596
H 1.351 0.072 1.588
H 1.006 1.639 1.980
H -0.560 1.847 0.314
H -2.499 -0.402 -0.322
H -1.554 -1.739 0.384
H -0.481 0.297 -1.579
H 2.264 -0.810 -2.854

Saddle point (Å), 175 kJ/mol above the start
N 1.077 0.624 1.408
C 0.164 0.942 0.546
O -2.186 0.573 0.853
C -1.674 -0.469 0.255
C -0.237 0.043 -0.518
S 0.826 -1.347 -0.822
S 2.428 -0.590 -1.880
H 1.555 -0.264 1.299
H 1.245 1.189 2.222
H -0.359 1.876 0.674
H -2.263 -0.950 -0.548
H -1.258 -1.279 0.901
H -0.550 0.569 -1.415
H 1.904 -0.700 -3.110

Product (Å), 30 kJ/mol from the start
N 0.830 0.866 1.059
C 0.144 1.093 -0.097
O -2.041 0.052 2.153
C -2.063 -0.784 1.283
C 0.178 0.325 -1.207
S 1.014 -1.210 -1.226
S 2.982 -0.755 -1.666
H 1.255 -0.045 1.140
H 0.402 1.204 1.903
H -0.442 2.003 -0.106
H -2.961 -0.953 0.670
H -1.190 -1.416 1.064
H -0.321 0.650 -2.106
H 2.888 -0.814 -3.001

Bond lengths, start to saddle to product (Å; atoms in order): C2–O3 1.46, 2.40, 3.30; C4–C5 1.53, 1.71, 3.53